Loss of ethylene: 12 computed examples (gas phase, no zero-point energy; products apart, ions in contact; closed-shell steps only; from a machine-learned potential)

barrier, reaction energy in kcal/mol
OC12CC=C(OCC1)O2 → C=C.O=C=CCC(=O)O: 41.6 ± 0.4, -22.8 ± 0.4
CCOC1=C(Cl)C1C → C=C.C[C@H]1C(=O)[C@H]1Cl: 46.7 ± 0.6, -0.6 ± 0.6
C=C1C(S)N1CC → C=C.CC1=NC1S: 52.1 ± 0.5, 14.6 ± 0.5
CCCC(=S)C(C)CC → C/C=C(\S)CCC.C=C: 52.9 ± 0.7, 29.1 ± 0.6
CCCC(=S)C(C)CC → C=C.C=C(S)C(C)CC: 53.5 ± 0.7, 30.2 ± 0.6
CCOC(=O)CC(C)C → C=C.CC(C)CC(=O)O: 53.8 ± 0.4, 18.1 ± 0.4
CCC(=C=S)CC(C)CC → C=C.CCC(C)CC#CS: 56.7 ± 0.7, 39.2 ± 0.7
C=CC(CC)C(C)(C)N → C/C=C/C(C)(C)N.C=C: 59.7 ± 0.6, 23.9 ± 0.6
CCN(C)C(=N)C#N → C/N=C(\N)C#N.C=C: 62.0 ± 0.6, 24.3 ± 0.6
C=N/C(=C\C(S)C=N)CC → C=C.CN=C=CC(S)C=N: 63.9 ± 0.7, 34.5 ± 0.7
C=C(OCC)C(C)F → C=C.C=C(O)C(C)F: 70.3 ± 0.6, 19.1 ± 0.6
Nc1ccc(C(Cl)CCC[O-])cc1 → C=C.Nc1ccc(C(Cl)C[O-])cc1: 88.8 ± 0.9, 22.8 ± 0.9